Computed reactions and their energies (electronic energies, gas phase; products apart, ions in contact; machine-learned potential)

Reactant: C=CC(N)([O-])CCc1ccccc1
Product: C=CC(=N)[O-].CCc1ccccc1
Reaction energy: -16.1 ± 0.9 kcal/mol

Reactant: C=CC(N)([O-])CCc1ccccc1
Product: C=CC(=O)CCN.[c-]1ccccc1
Reaction energy: +37.8 ± 0.9 kcal/mol

---

Reactant: CC1=C(C(C)O)C(=O)C1
Product: C=C(C)C(=C=O)C(C)O
Reaction energy: +2.4 ± 0.4 kcal/mol

Reactant: CC1=C(C(C)O)C(=O)C1
Product: C=CC1=C(C)CC1=O.O
Reaction energy: +12.3 ± 0.4 kcal/mol

Reactant: CC1=C(C(C)O)C(=O)C1
Product: CC1=CC(=O)C1.CC=O
Reaction energy: +16.8 ± 0.4 kcal/mol